C=C/C=C/C with 8 partners: lowest calculated barriers found (electronic energies, gas phase; relative to separate molecules; from a machine-learned potential)

| partner | products | barrier (kJ/mol) | reaction energy (kJ/mol) |
|---|---|---|---|
| methylborane | CBCC/C=C/C | -14 ± 2 | -123 ± 2 |
| cyclopentadiene | C=C[C@H]1[C@H](C)[C@H]2C=C[C@@H]1C2 | 84 ± 2 | -97 ± 2 |
| 1,3-butadiene | C=C[C@H]1CCC=C[C@H]1C | 89 ± 2 | -157 ± 2 |
| methyl vinyl ether | CO[C@H]1CC=C[C@H](C)C1 | 111 ± 2 | -162 ± 2 |
| imidazole | C/C=C/[C@H]1C[C@H]2C=N[C@@H]1N2 | 127 ± 3 | -2 ± 3 |
| phosphine | C/C=C\C(C)P | 142 ± 2 | -87 ± 2 |
| pyridine | C[C@H]1C=CC[C@H]2C=CC=N[C@@H]12 | 156 ± 4 | -38 ± 3 |
| methylamine | CC/C=C\CNC | 159 ± 2 | -52 ± 2 |